Calculated relative energies of isomers, kcal/mol (gas phase, no zero-point energy; best shapes found; machine-learned potential)

| isomer | energy |
|---|---|
| CC(C)(C#CCl)/C=N\C(N)=O | 0.0 |
| C[C@@]1(C#CCl)C=N[C@H](N)OC1 | 17.1 ± 0.8 |
| CC(C#CCl)(/C=N\C=N)CO | 30.9 ± 0.8 |

| isomer | energy |
|---|---|
| CN/C(=C\N)C(C)=O | 0.0 |
| C/N=C(\CN)C(C)=O | 8.2 ± 0.6 |
| C=C([O-])/C(CN)=[NH+]/C | 29.8 ± 0.6 |

| isomer | energy |
|---|---|
| CC1(C)NP(Cl)ON=C1CF | 0.0 |
| CC1(C)NP(Cl)C1(CF)N=O | 41.0 ± 0.8 |
| C[C-](C)[NH+]=P1(Cl)ON=C1CF | 41.8 ± 0.8 |

| isomer | energy |
|---|---|
| CC1=NC[C@@](C)(NN)[C@@H](C)N1 | 0.0 |
| CC1=N[C@H](C)[C@](C)(NN)CN1 | 0.6 ± 0.8 |
| C[C@H]1N[C@]2(C)NC[C@@]1(C)NN2 | 2.6 ± 0.8 |
| C/N=C(/C)NC(C)/C(C)=N\N | 17.4 ± 0.8 |

| isomer | energy |
|---|---|
| CC1=CC=C=CC(C(Cl)Br)=N1 | 0.0 |
| CC1=CC=C2C=C(C(Cl)Br)N12 | 2.4 ± 0.8 |
| CC1=CCC2=C/C(=C(\Cl)Br)N12 | 7.8 ± 0.8 |
| C[C@@]12C=CC(=N1)C=C2[C@H](Cl)Br | 65.1 ± 2.1 |

| isomer | energy |
|---|---|
| C=C(C)[C@@](C)(C=N)[C@@H]1N=CS1 | 0.0 |
| C=C(C)[C@@]1(C)N[C@@H]1/C=N/C=S | 7.6 ± 0.8 |
| C=C(C)[C@@]1(C)[C@@H]2NN(C=S)[C@@H]21 | 38.0 ± 0.8 |
| C=C(C)C1(C)[C]N(C=S)NC1 | 39.4 ± 0.8 |

| isomer | energy |
|---|---|
| O/C=N/[C@H]1[C@](Cl)(CCl)[C@]1(F)Cl | 0.0 |
| O/C=N\[C@@H]1[C@](Cl)(CCl)[C@]1(F)Cl | 0.3 ± 0.8 |
| OC/N=C/C(F)(Cl)/C(Cl)=C\Cl | 3.7 ± 0.8 |

| isomer | energy |
|---|---|
| C=C1[C@@H](C)OC[C@H](C)C1(C)C | 0.0 |
| C/C=C(\C)C(C)(C)C(C)C=O | 3.8 ± 0.5 |
| C/C=C(/C)C(C)(C)C(C)C=O | 7.3 ± 0.4 |
| C=C(C)C(C)(C)C(=C)C(C)O | 12.9 ± 0.5 |
| C=CCOC(C)C(=C)C(C)C | 22.3 ± 0.4 |

| isomer | energy |
|---|---|
| CC1(ON)CCO[SiH2]C1 | 0.0 |
| C[C@@]1(C[SiH3])C[C@H](O)NO1 | 31.0 ± 0.6 |
| C[C@@]1(C[SiH3])C[C@@H](O)NO1 | 31.1 ± 0.6 |
| CC(C[SiH3])(CC=O)ON | 40.4 ± 0.6 |

| isomer | energy |
|---|---|
| CC(=O)OC(=N)SCl | 0.0 |
| CC(=O)ONC(=S)Cl | 26.0 ± 0.6 |
| CC1(Cl)ONC(=S)O1 | 29.7 ± 0.6 |
| CC1(Cl)ON=C(S)O1 | 30.0 ± 0.6 |
| S=C1NOC(CCl)O1 | 36.3 ± 0.6 |